Calculated reactions and barriers (gas phase, electronic energies; products apart; closed-shell steps only; ±0.6 kcal/mol)

reactant: C[C@H]1CO[NH:3][C@H:2]1[O:1]C
product: CC1CO[N:3]=[CH:2]1.C[OH:1]
bonds: broken O1-C2, N3-H4; formed O1-H4
reaction energy: +5.5 kcal/mol
barrier: 53.5 kcal/mol


reactant: CCN(C)[CH:1](/C=C(/NC)[CH3:3])[Cl:2]
product: CCN(C)/[CH:1]=C\C(NC)=[CH2:3].[ClH:2]
bonds: broken C1-Cl2, C3-H4; formed Cl2-H4
reaction energy: +17.3 kcal/mol
barrier: 21.9 kcal/mol

reactant: CC[N:1](C)[CH:2](Cl)/C=C(/NC)[CH3:3]
product: CC[NH:1]C.CNC(/C=[CH:2]/Cl)=[CH2:3]
bonds: broken N1-C2, C3-H4; formed N1-H4
reaction energy: +22.0 kcal/mol
barrier: 53.1 kcal/mol


reactant: CC(=[CH2:1])[O:2][C:3](C)(C)[NH2:4]
product: CC([CH3:1])=[O:2].C[C:3](C)=[NH:4]
bonds: broken O2-C3, N4-H5; formed C1-H5
reaction energy: +0.2 kcal/mol
barrier: 29.2 kcal/mol

reactant: CC(=[CH2:1])[O:2][C:3](C)(N)[CH3:4]
product: CC([CH3:1])=[O:2].C[C:3](N)=[CH2:4]
bonds: broken O2-C3, C4-H5; formed C1-H5
reaction energy: +4.0 kcal/mol
barrier: 37.2 kcal/mol

reactant: C=C(C)[O:1][C:2](C)(C)[NH2:3]
product: C=C(C)[OH:1].C[C:2](C)=[NH:3]
bonds: broken O1-C2, N3-H4; formed O1-H4
reaction energy: +11.2 kcal/mol
barrier: 39.8 kcal/mol

reactant: C=[C:1]([CH3:2])[O:3]C(C)(C)N
product: C=[C:1]=[CH2:2].CC(C)(N)[OH:3]
bonds: broken C1-O3, C2-H4; formed O3-H4
reaction energy: +30.9 kcal/mol
barrier: 82.9 kcal/mol